Isomers, calculated energies in kJ/mol (gas phase, electronic energies; best shapes found; ±3 kJ/mol)

isomer,energy
CC1(CNF)NCNS1,0
C=NSC(C)(N)CNF,39
C/C(CNF)=N\CNS,58
C=C(CNF)SNCN,63